Loss of hydrogen fluoride, calculated (gas phase, no zero-point energy; reactants and products apart; closed-shell steps only)

(barrier, reaction energy; kcal/mol)
C=C(C)CC(=O)C(=O)CC(F)(F)F → C=C(C)CC(=O)C(=O)C=C(F)F.F: 70.1 ± 0.9, 27.0 ± 0.9
CCCCSF → C1CCSC1.F: 74.7 ± 0.5, -17.1 ± 0.4
C=NC(C)(F)C(=O)F → CC1(F)N=CC1=O.F: 76.1 ± 0.6, 27.8 ± 0.6
C[C@@H](F)C[C@@H](S)CO → C/C=C/C(S)CO.F: 60.6 ± 0.6, 14.7 ± 0.6
FC1CNC=N1 → F.c1c[nH]cn1: 44.2 ± 0.4, -6.0 ± 0.4
CN/N=C/CF → C=C/N=N/C.F: 60.5 ± 0.4, 9.6 ± 0.4
FC1CNP(CS)C1 → F.SCP1C=CCN1: 61.3 ± 0.6, 13.8 ± 0.6
C[Si](C)(C)CC(=O)C(=O)CC(F)(F)F → C[Si](C)(C)CC(=O)C(=O)C=C(F)F.F: 69.9 ± 1.0, 27.6 ± 1.0
CCN1C(=O)C=C(F)C1Br → CCN1C(=O)C=C=C1Br.F: 113.0 ± 0.8, 70.1 ± 0.7
CC(S)CN(C)CCF → C=CN(C)CC(C)S.F: 66.7 ± 0.7, 7.0 ± 0.6
C[C@@H](F)C[C@@H](S)CO → C=CCC(S)CO.F: 61.5 ± 0.6, 18.6 ± 0.6
NCC(=O)C(=O)CC(F)(F)F → F.NCC(=O)C(=O)C=C(F)F: 70.0 ± 0.8, 27.7 ± 0.8
C/C(O)=C/F.CC(NF)ON → C/C(O)=C/F.CC(=N)ON.F: 33.5 ± 0.8, -44.9 ± 0.8
C=C(CO)C(C)(F)NC → C=C(CO)C(=C)NC.F: 37.4 ± 0.6, 16.8 ± 0.6
C[C@H](F)[C@@H](C)CC[C@@H](C)N → C=C[C@@H](C)CC[C@@H](C)N.F: 61.3 ± 0.7, 16.6 ± 0.7
C=CC(O)(F)N(C)NC → C=C=C(O)N(C)NC.F: 35.8 ± 0.6, 34.9 ± 0.6
NC(=O)CC(=O)C(=O)CC(F)(F)F → F.NC(=O)CC(=O)C(=O)C=C(F)F: 70.3 ± 0.9, 28.1 ± 0.9
COC1=CCCC1CF → C=C1CCC=C1OC.F: 62.8 ± 0.6, 8.5 ± 0.6
C=C(C)C#CC(F)NC → C=C(C)C#C/C=N/C.F: 42.6 ± 0.6, 9.3 ± 0.6
CCC(N)(F)CN → CCC(=N)CN.F: 38.7 ± 0.5, 17.9 ± 0.5